Calculated reaction energies (gas phase, no zero-point energy; relative to separate molecules; products apart, ions in contact; closed-shell steps only)

Reactant: Cl[BH-]1C=[O+]CCC1
Product: ClBC1CCCO1
Reaction energy: -14.1 ± 0.5 kcal/mol

Reactant: Cl[BH-]1C=[O+]CCC1
Product: C=CC[BH-](Cl)C=[OH+]
Reaction energy: 8.3 ± 0.5 kcal/mol

Reactant: S=C=C(Br)C1(S)CC1
Product: S=C1CCC(S)=C1Br
Reaction energy: -40.7 ± 0.6 kcal/mol

Reactant: S=C=C(Br)C1(S)CC1
Product: S=C(S)C(Br)=C1CC1
Reaction energy: -1.4 ± 0.6 kcal/mol

Reactant: S=C=C(Br)C1(S)CC1
Product: [S+]#CC(Br)C1([S-])CC1
Reaction energy: 38.5 ± 2.1 kcal/mol

Reactant: S=C=C(Br)C1(S)CC1
Product: S=C1SC2(CC2)C1Br
Reaction energy: -14.6 ± 0.6 kcal/mol

Reactant: S=C=C(Br)C1(S)CC1
Product: CCC(=S)C(Br)=C=S
Reaction energy: -15.0 ± 0.6 kcal/mol

Reactant: C=C=C(Cl)NC(C)S
Product: C=CC(=N)Cl.CC=S
Reaction energy: -5.5 ± 0.6 kcal/mol

Reactant: C=C=C(Cl)NC(C)S
Product: C=C=C(Cl)[NH2+]C(C)[S-]
Reaction energy: 29.3 ± 0.6 kcal/mol

Reactant: C=C=C(Cl)NC(C)S
Product: C=C=C=NC(C)S.Cl
Reaction energy: 20.3 ± 0.6 kcal/mol

Reactant: C=C=C(Cl)NC(C)S
Product: C=C=C(Cl)/N=C/C.S
Reaction energy: 13.8 ± 0.6 kcal/mol

Reactant: C=C=C(Cl)NC(C)S
Product: C=C=C(Cl)/N=C\C.S
Reaction energy: 19.6 ± 0.6 kcal/mol

Reactant: C=C=C(Cl)NC(C)S
Product: C=CC(=N)Cl.C=CS
Reaction energy: -2.8 ± 0.6 kcal/mol

Reactant: C1=CC=C2CSCN2N=1
Product: N#C/C=C\C1=NCSC1
Reaction energy: -56.3 ± 0.7 kcal/mol

Reactant: NCCCCBr.O=CC=C=S
Product: O=CC#C[S-].[NH3+]CCCCBr
Reaction energy: -1.5 ± 0.8 kcal/mol

Reactant: NCCCCBr.O=CC=C=S
Product: [NH3+]CCCC(Br)/C([S-])=C/C=O
Reaction energy: -17.8 ± 0.8 kcal/mol

Reactant: NCCCCBr.O=CC=C=S
Product: NCCCC(Br)C(=S)/C=C\O
Reaction energy: -28.8 ± 0.8 kcal/mol

Reactant: NCCCCBr.O=CC=C=S
Product: NCCC(CBr)O/C=C\C=S
Reaction energy: -10.7 ± 0.8 kcal/mol

Reactant: C[C@@H]1O[C@H]2C(=O)[C@@H]12
Product: CC1C=CO1.[C-]#[O+]
Reaction energy: -21.3 ± 0.3 kcal/mol

Reactant: C=C1N=C(SNC)C1C
Product: C=C1NC(=S)C1C.C=N
Reaction energy: -0.1 ± 0.6 kcal/mol

Reactant: C=C1N=C(SNC)C1C
Product: C=C(CC)/N=[C-]\[S+]=N\C
Reaction energy: 33.5 ± 0.6 kcal/mol

Reactant: C=C1N=C(SNC)C1C
Product: CNSC1=C(C)C(C)=N1
Reaction energy: 27.5 ± 0.6 kcal/mol

Reactant: CNC(N)(CN)C(C)(C)C
Product: CC(C)(C)C(=N)CN.CN
Reaction energy: 9.6 ± 0.7 kcal/mol

Reactant: CNC(N)(CN)C(C)(C)C
Product: C=N.CNC(N)C(C)(C)C
Reaction energy: 19.6 ± 0.7 kcal/mol